Calculated relative energies of isomers, kcal/mol (electronic energies, gas phase; best shapes found; ±0.6 kcal/mol)

CC(C)C1CN=C/C1=N\O  0
CC(C)[C@H]1CN=C[C@@H]1N=O  18
CC(C)=CC/N=C\C=N\O  23

---

CC1=C(F)CN[SiH2]C1  0
C/C(C[SiH3])=C(\F)C=N  31
CC1=C(F)C[NH2+][SiH2][CH-]1  50

---

O=C1NC(Cl)C=C=C1Cl  0
OC1=NC(Cl)C=C=C1Cl  11
C#C/C(Cl)=C([O-])\[NH+]=C\Cl  21

---

CC#C/C=C/OC  0
C=CC#CCOC  9
C=C=C=CCOC  18

---

C/C(S)=C\C=C=CCl  0
C[C@H]1S[C@@H]2/C(=C/Cl)[C@H]12  8
CC(=S)C1C=C1CCl  14
C/C(S)=C1C=C\1CCl  24

---

C=C1[C@@H](O)CC[C@H]1O  0
C=C(C=O)C(O)CC  1
C[C@]12O[C@H]1CC[C@H]2O  5
C=CC(O)/C(C)=C/O  14

---

CC1(F)COB1O  0
C/C(F)=C\OBO  2
CC(F)(BO)C=O  24

---

CCc1ccoc1O  0
C#CC(CC)C(=O)O  12
C#CC(CC)=C(O)O  30

---

CCC(=O)CNC(=O)CC  0
CCC(=O)OC(C=N)CC  14
CCC(=O)C/N=C(\O)CC  14
CCC1=CNC(O)(CC)O1  20
CC/C([O-])=C/[NH+]=C(\O)CC  35

---

CC[C@H](C)[Si@H](C)O  0
CCC(C)C[SiH2]O  10
CC(C)C(C)[SiH2]O  11